[1,2] shift of a group, calculated reaction energy and barrier (gas phase, electronic energies; closed-shell steps only)

(reaction energy, barrier; kcal/mol)
BC1OC(=CC(C)=O)O1 | CC(=O)/C=C1/O[BH2-]C=[O+]1 | -30.1 ± 0.6 | 9.8 ± 0.6
CO[C@@]1(N=O)O[C@H]1N | COC1=[N+]([O-])C(N)O1 | -4.1 ± 0.6 | 30.4 ± 0.6
FC#CC1(Br)CCC1 | F[C]C(Br)=C1CCC1 | +17.9 ± 0.6 | 51.2 ± 2.1
CS(=O)c1ccc(N)[nH]1 | CS(=O)C1[C]NC(N)=C1 | +47.8 ± 0.6 | 54.1 ± 0.6
FC#CC1(Br)CCC1 | F[C]C1=C(Br)CCC1 | -0.3 ± 0.6 | 56.4 ± 0.6
OC1CCCOP1 | O[PH]1=CCCCO1 | -0.6 ± 0.5 | 66.7 ± 0.5